Substituent effects on [R]C1CC1, computed (electronic energies, gas phase; closed-shell steps only; lowest routes found)

R = dimethylphosphino: CP(C)C1CC1 → C/C=C/P(C)C

barrier, kcal/mol
c1csc(C2CC2)c1 → C/C=C/c1cccs1: 61 ± 2
c1coc(C2CC2)c1 → C/C=C/c1ccco1: 62 ± 2
c1ccc(C2CC2)cc1 → C/C=C/c1ccccc1: 63 ± 2
N#CC1CC1 → C/C=C/C#N: 64 ± 2
O=C(O)C1CC1 → C/C=C/C(=O)O: 64 ± 2
CSC1CC1 → C/C=C/SC: 67 ± 1
CC(=O)NC1CC1 → C/C=C/NC(C)=O: 67 ± 2
[SiH3]C1CC1 → C/C=C/[SiH3]: 67 ± 2
SC1CC1 → C/C=C/S: 67 ± 1
C[Si](C)(C)C1CC1 → C/C=C/[Si](C)(C)C: 67 ± 2
ClC1CC1 → C/C=C/Cl: 69 ± 2
CP(C)C1CC1 → C/C=C/P(C)C: 69 ± 2
BrC1CC1 → C/C=C/Br: 69 ± 2
COC1CC1 → C/C=C/OC: 70 ± 2
CC(C)(C)C1CC1 → C/C=C/C(C)(C)C: 71 ± 2